Addition, calculated reaction energy (gas phase, electronic energies; relative to separate molecules; closed-shell steps only; from a machine-learned potential)

(reaction energy; kcal/mol)
- C=CC1(Cl)CC1.F/C(Br)=C\S → F/C(Br)=C\SCCC1(Cl)CC1: -22.6 ± 0.8
- FC1=C(Cl)NC1.NC1=C(CO)N1 → NC1=N[C@]1(CO)[C@]1(F)CN[C@H]1Cl: -76.0 ± 0.8
- CC/C=C/F.N[C@H]1[C@H](O)[C@@H]1Cl → CCC[C@@H](F)N[C@H]1[C@H](O)[C@@H]1Cl: -27.7 ± 0.8
- C1=CNPC1.N=COCC=O → N[C@H](OCC=O)[C@H]1C=NPC1: -13.9 ± 0.8
- C[SiH2]C#N.O=c1occoc1=O → C[Si@H](C#N)[C@@H]1COC(=O)C(=O)O1: -27.2 ± 0.8
- C#COCC=C.NC(F)CO → C#COC[C@H](C)N[C@@H](F)CO: -21.1 ± 0.8
- S/C(=C/Cl)[C-]1C2O[S+]12.S=N[C@@]12C[C@@H]1C2 → [S-]/C(=C1/C2O[S+]12)[C@H](Cl)N(S)[C@@]12C[C@@H]1C2: -28.0 ± 1.0
- C=NC(=O)N=O.CC(Cl)COO → C[C@H](Cl)[C@@H](C/N=C(\O)N=O)OO: -26.3 ± 2.2
- C1=CC2CN2S1.C1=NCCOC1 → C1=C2CN2S[C@H]1[C@@H]1COCCN1: 9.0 ± 0.9
- O=C(F)C1=CON1.OC1C=CSC1 → O=C(F)[C@H]1NO[C@@H]1O[C@@H]1C=CSC1: -19.5 ± 0.9